Calculated barriers (gas phase, no zero-point energy; relative to separate molecules)

Reactions of CN(CN)C(F)(F)CCl
  CN(CN)/C(F)=C/Cl.F   barrier 41.4 ± 0.6 kcal/mol
  CN1CNCC1(F)F.Cl   barrier 59.5 ± 0.6 kcal/mol
  C=N.CNC(F)(F)CCl   barrier 64.0 ± 0.6 kcal/mol

Reactions of NC(=O)[SiH2]OCCCO
  N[SiH2]OCCCO.[C-]#[O+]   barrier 40.2 ± 0.6 kcal/mol
  N=C(O)[SiH2]OCCCO   barrier 45.8 ± 0.6 kcal/mol
  C=CCO.NC(=O)[SiH2]O   barrier 70.5 ± 0.6 kcal/mol
  C=CCO[SiH2]C(N)=O.O   barrier 72.1 ± 0.6 kcal/mol
  N.O=C=[SiH]OCCCO   barrier 75.5 ± 0.6 kcal/mol
  C=O.CCO[SiH2]C(N)=O   barrier 95.2 ± 0.6 kcal/mol

Reactions of CC(=O)SN=O.CC(C)(F)CS
  CC(=O)S.CC(C)(F)CSN=O   barrier 17.4 ± 0.9 kcal/mol
  CC(C)(F)CSC(C)(O)SN=O   barrier 40.3 ± 0.8 kcal/mol
  CC(=O)SN(O)SCC(C)(C)F   barrier 41.2 ± 2.2 kcal/mol

Reactions of C=C/C=[N+](/C)[O-]
  CN1C=CCO1   barrier 31.0 ± 0.4 kcal/mol
  C=C[CH-][N+](=C)O   barrier 55.4 ± 0.4 kcal/mol
  C=C/C=N\OC   barrier 74.1 ± 0.4 kcal/mol
  C=[N+]([O-])/C=C/C   barrier 88.9 ± 0.4 kcal/mol

Reactions of CC(C)[SiH2]OCC=O
  CC(C)[SiH]1OCCO1   barrier 47.7 ± 0.6 kcal/mol
  CC(C)[SiH2]O/C=C/O   barrier 69.9 ± 0.6 kcal/mol
  CC(C)[SiH3].O=CC=O   barrier 80.9 ± 0.6 kcal/mol
  C=C=O.CC(C)[SiH2]O   barrier 85.9 ± 0.6 kcal/mol
  C.C=C[SiH2]OCC=O   barrier 89.5 ± 2.1 kcal/mol
  CO[SiH2]C(C)CC=O   barrier 94.7 ± 0.6 kcal/mol

Reactions of C[C@@H]1CCC(=O)[C@H]1OC#N
  CC1=CC(=O)CC1.N=C=O   barrier 31.0 ± 0.7 kcal/mol
  C#N.CC1CCC(=O)C1=O   barrier 102.0 ± 2.2 kcal/mol
  C[C@@H]1CC=C([O-])[C@H]1OC#[NH+]   barrier 114.7 ± 0.7 kcal/mol

Reactions of CC#CN(C)SCO
  CC=C=NC.OC=S   barrier 32.1 ± 0.6 kcal/mol
  C=O.CC=C=[N+](C)[S-]   barrier 35.4 ± 0.6 kcal/mol
  C=O.CC#CN(C)S   barrier 62.0 ± 0.6 kcal/mol

Reactions of C=C(C)C1B(CS)CC1=C
  C=C(C)[C@@H]1C(=C)[C@@H]1BCS   barrier 45.5 ± 0.8 kcal/mol